Addition, calculated (gas phase, no zero-point energy; relative to separate molecules; closed-shell steps only)

barrier, reaction energy in kcal/mol
- N.O=C=CCC(=O)O → N/C(O)=C/CC(=O)O: 24.5 ± 0.6, -15.3 ± 0.6
- C#[N+][O-].CN(C)/C=C/Cl → C[N+](C)=CC(Cl)/C=N\[O-]: 11.1 ± 0.6, -4.7 ± 0.6
- CN(C)/C=C/S(C)(=O)=O.c1c[nH]cn1 → CN(C)CC=S(C)(=O)Oc1c[nH]cn1: 101.0 ± 1.1, +36.8 ± 1.0
- C=CN(C)C.O → CN(C)CCO: 65.7 ± 0.4, -8.5 ± 0.4
- BO.CN(C)/C=C/F → CN(C)C(BO)CF: 18.8 ± 0.6, -31.9 ± 0.6
- Br.O=C=CCF → O=C(Br)CCF: 13.3 ± 0.4, -28.5 ± 0.5
- C=CN(C)C.O=C=CCF → CC(C(=O)/C=C/F)N(C)C: 44.0 ± 0.7, -25.5 ± 0.7
- C#N.NC=C=O → N=CC(=O)C=N: 29.9 ± 0.4, -18.9 ± 0.4
- Nc1ccccc1.O=C=CCl → O=C(CCl)Nc1ccccc1: 30.4 ± 0.8, -47.2 ± 0.8
- CC(=O)C=C=O.c1cc[nH]c1 → O=C=CC(=O)CC1C=CCN1: 60.2 ± 0.8, +5.4 ± 0.8
- CN(C)/C=C/C1CC1.NO → CN(C)CC(ON)C1CC1: 61.7 ± 0.7, -11.3 ± 0.7
- CP(C)C.O=C=CF → CP(C)CC(=O)CF: 47.6 ± 0.6, -42.5 ± 0.6
- CC(=O)/C=C/N(C)C.F → CC(=O)C(F)CN(C)C: 62.8 ± 0.6, -0.7 ± 0.6
- Cl.O=C=CO → O=C(Cl)CO: 7.7 ± 0.4, -40.6 ± 0.3
- COC=C=O.Cl → COC(Cl)C=O: 29.1 ± 0.4, -29.2 ± 0.4